Computed reactions, easiest found (gas phase, no zero-point energy; reactants and products apart; from a machine-learned potential)

OC(Br)(CN1CO1)OS
1. Br.O=C(CN1CO1)OS; barrier 29.7 ± 0.6 kcal/mol, reaction energy 0.5 ± 0.7 kcal/mol
2. C=NCO.O=C(Br)OS; barrier 35.3 ± 0.6 kcal/mol, reaction energy -35.2 ± 0.6 kcal/mol
3. OCN1CC(O)(Br)OS1; barrier 36.9 ± 2.1 kcal/mol, reaction energy -52.9 ± 0.7 kcal/mol
4. O=C(Br)CN1CO1.OS; barrier 44.7 ± 0.6 kcal/mol, reaction energy 8.2 ± 0.6 kcal/mol
5. OC/N=C/C(O)(Br)OS; barrier 46.6 ± 2.1 kcal/mol, reaction energy -45.2 ± 0.6 kcal/mol
6. OC/N=C\C(O)(Br)OS; barrier 56.5 ± 0.7 kcal/mol, reaction energy -41.2 ± 0.6 kcal/mol

* * *

C=C(F)N=C=O.CCC1(C)C=N1
1. CC[C@]1(C)[C@@H]2CC(F)=NC(=O)N21; barrier 19.2 ± 0.9 kcal/mol, reaction energy -48.3 ± 0.8 kcal/mol
2. C/C(F)=N\C(=O)[C@H](C)[C@@]1(C)C=N1; barrier 56.4 ± 0.8 kcal/mol, reaction energy -22.9 ± 0.8 kcal/mol